Loss of ethylene, calculated (gas phase, electronic energies; products apart; closed-shell steps only; machine-learned potential, ±0.6 kcal/mol)

barrier, reaction energy in kcal/mol
BC=C=C(C#C)SCC | B/C=C/C(=S)C#C.C=C | 45 | +12
C=C(Cl)C(O)(CC)CC | C=C.CC/C(O)=C(/C)Cl | 61 | +25
CC(=O)CCF | C=C.CC(=O)F | 62 | +11
CCC1(C)CCC(F)=N1 | C=C.CC1=NC(F)CC1 | 65 | +29
CC[C@](Cl)(C#N)[C@@H](O)C#CF | C=C.N=C=C(Cl)C(O)C#CF | 73 | +56
CCCC(OC)SCC | C=C.CCCC(S)OC | 73 | +24